Loss of carbon monoxide: 6 computed examples (gas phase, electronic energies; closed-shell steps only; ±2 kJ/mol)

(barrier; kJ/mol)
CNC(=O)C(=O)F | CNC(=O)F.[C-]#[O+] | 232
C[C@H]1CC[C@@H]1SC=O | C[C@H]1CC[C@@H]1S.[C-]#[O+] | 260
CNC(C)C(=S)C=O | CNC(C)[C]S.[C-]#[O+] | 262
C=C[SiH2]OC=O | C=C[SiH2]O.[C-]#[O+] | 276
CCC(C)(F)/C(=N/C)C(C)=O | CCC(C)(F)/C(C)=N/C.[C-]#[O+] | 308
CCC(Br)C(=O)Cl | CCC(Cl)Br.[C-]#[O+] | 316